Isomers, calculated energies in kJ/mol (gas phase, electronic energies; best shapes found; ±3 kJ/mol)

O=CNC/C(Cl)=C/S < OC1NCC(Cl)=C1S < O[C@H]1NC[C@@H](Cl)C1=S < O/C=N/C/C(Cl)=C/S < NC/C(Cl)=C(/S)C=O < S[C@]12O[C@H]1NC[C@@H]2Cl < O[C@H]1N2C[C@H](Cl)[C@]12S
0, 26, 40, 51, 55, 91, 167

---

C[C@H]1SC(=O)C[C@]1(C)N=O < C[C@H]1OC(=S)C[C@]1(C)N=O < C=CC(C)(CC(=O)S)N=O < C=CC(C)(CC(O)=S)N=O < C=CC1(C)C=C(O)SN1O < C=C(O)SC/C=C(/C)N=O < C=C/C(C)=N/OSC(=C)O
0, 53, 100, 110, 138, 151, 155

---

COC(=O)C(O)(F)CCl < COC(F)(CCl)C(=O)O < CO[C@]1(F)[C@@H](Cl)C1(O)O
0, 22, 199

---

CC/C(N[S-])=C(/S)C#[O+] < CC/C(NS)=C(/[S-])C#[O+] < CC/C(NS)=C1\SC1=O < CCC1(NS)SC1=C=O < CC/C(=[NH+]\S)SC#C[O-]
0, 15, 34, 69, 91